Easiest reactions found, calculated (gas phase, no zero-point energy; relative to separate molecules; ±0.8 kcal/mol)

**CBC.N#CCN=C=O**

| product | barrier (kcal/mol) | reaction energy (kcal/mol) | kind |
|---|---|---|---|
| CB(C)O/C=N/CC#N | 10.0 | -42.4 | addition |
| CB(C)OC1=NCC1=N | 57.1 | -23.3 |  |
| C[BH-]1CC(=N)CN1C#[O+] | 80.6 | -16.4 |  |

* * *

**CBC.CN(C)CN=C=O**

| product | barrier (kcal/mol) | reaction energy (kcal/mol) | kind |
|---|---|---|---|
| CB(C)O/C=N/CN(C)C | 11.1 | -37.1 | addition |

* * *

**CBC.CC(=O)CCN=C=O**

| product | barrier (kcal/mol) | reaction energy (kcal/mol) | kind |
|---|---|---|---|
| CB(C)O/C=N/CCC(C)=O | 9.7 | -37.7 | addition |
| C=N/C(O[BH-](C)C)=[O+]\C(=C)C | 43.7 | 20.2 |  |
| C[BH-](C)OC1=[O+]C(C)CC=N1 | 55.2 | -2.5 |  |
| C[BH-](C)OC1=[NH+]CC=C(C)O1 | 63.6 | -18.2 |  |
| CBCC(C)(O)CCN=C=O | 73.6 | -8.1 | addition |

* * *

**CCO.O=C=NCOC(F)(F)F**

| product | barrier (kcal/mol) | reaction energy (kcal/mol) | kind |
|---|---|---|---|
| CCOC(=O)NCOC(F)(F)F | 27.0 | -29.7 | addition |
| CCO/C(O)=N\COC(F)(F)F | 40.0 | -8.0 | addition |
| CCN(COC(F)(F)F)C(=O)O | 61.1 | -33.4 |  |
| O=C(CCO)NCOC(F)(F)F | 69.7 | -22.8 | addition |

* * *

**CCO.COc1ccc(CN=C=O)cc1**

| product | barrier (kcal/mol) | reaction energy (kcal/mol) | kind |
|---|---|---|---|
| CCOC(=O)NCc1ccc(OC)cc1 | 32.2 | -27.0 | addition |
| CCOC1CC(CN=C=O)=CC=C1OC | 66.8 | 14.1 | addition |
| CO[C@@H]1C=C[C@](CCO)(CN=C=O)C=C1 | 81.7 | 15.6 | addition |

* * *

**CCO.NC(=O)CN=C=O**

| product | barrier (kcal/mol) | reaction energy (kcal/mol) | kind |
|---|---|---|---|
| CCOC(N)(O)CN=C=O | 38.4 | 0.6 | addition |
| CCO/C(O)=N\CC(N)=O | 39.3 | -8.2 | addition |